Computed reactions, easiest found (electronic energies, gas phase; products apart; closed-shell steps only)

{"reactant": "C=C(C)C(C)CO", "reactions_kj_mol": [{"product": "C=O.CC=C(C)C", "reaction_energy": 78, "barrier": 183, "error": 1, "type": "loss of formaldehyde"}, {"product": "CC1COC1(C)C", "reaction_energy": 20, "barrier": 278, "error": 1}, {"product": "C=C(C)C(=C)C.O", "reaction_energy": 31, "barrier": 302, "error": 1, "type": "loss of water"}, {"product": "C[C@@H]1COC[C@@H]1C", "reaction_energy": -25, "barrier": 329, "error": 1}, {"product": "C[C@@H]1COC[C@H]1C", "reaction_energy": -30, "barrier": 329, "error": 1}, {"product": "CC1(C)CC1CO", "reaction_energy": 28, "barrier": 351, "error": 8}, {"product": "C=C(C)CC.C=O", "reaction_energy": 83, "barrier": 388, "error": 1, "type": "loss of formaldehyde"}]}

{"reactant": "N#Cc1ccc(CC(CO)CCO)cc1", "reactions_kj_mol": [{"product": "C=O.CC(CO)Cc1ccc(C#N)cc1", "reaction_energy": 80, "barrier": 402, "error": 4, "type": "loss of formaldehyde"}]}

{"reactant": "COCCC(CO)CO", "reactions_kj_mol": [{"product": "C=CC(CO)CO.CO", "reaction_energy": 72, "barrier": 308, "error": 2, "type": "loss of methanol"}, {"product": "C=C(CO)CCOC.O", "reaction_energy": 51, "barrier": 318, "error": 2, "type": "loss of water"}, {"product": "C=O.CCC(CO)CO", "reaction_energy": 39, "barrier": 387, "error": 2, "type": "loss of formaldehyde"}, {"product": "C=O.COCCCCO", "reaction_energy": 78, "barrier": 391, "error": 2, "type": "loss of formaldehyde"}, {"product": "C.O=CCC(CO)CO", "reaction_energy": -12, "barrier": 394, "error": 9, "type": "loss of methane"}, {"product": "COCCC(O)CCO", "reaction_energy": -8, "barrier": 429, "error": 2}]}